Calculated reaction energies (gas phase, no zero-point energy; reactants and products apart; ±2 kJ/mol)

CC(C)[CH:1]=[O:2].C[NH:3]C>>CC(C)[CH:1]([OH:2])[N:3](C)C
broken N3–H4; formed C1–N3, O2–H4
ΔE -60 kJ/mol

C[CH:2](C)[CH:1]=O.C[NH:3]C>>C[CH2:2]C.C[N:3](C)[CH:1]=O
broken C1–C2, N3–H4; formed C1–N3, C2–H4
ΔE -71 kJ/mol

CN[CH3:3].C[CH:2](C)[CH:1]=O>>CN[CH2:3][CH:1]=O.C[CH2:2]C
broken C1–C2, C3–H4; formed C1–C3, C2–H4
ΔE 1 kJ/mol